Computed reactions and their energies (gas phase, electronic energies; products apart; machine-learned potential, ±0.4 kcal/mol)

**COC(C)Br**
  Br.C=COC   reaction energy 22.8 kcal/mol
  CBr.CC=O   reaction energy 7.8 kcal/mol
  COCCBr   reaction energy 6.6 kcal/mol
  C.[CH2-]/[O+]=C/Br   reaction energy 80.0 kcal/mol